Addition: 15 computed examples (gas phase, no zero-point energy; relative to separate molecules; closed-shell steps only; from a machine-learned potential)

barrier, reaction energy in kcal/mol
Br.CSC(=O)CO | CSC(O)(Br)CO | 13 ± 1 | -2 ± 1
CC/C=C(/O)S.O=C(F)N1NN1 | CC[C@H](C(O)=S)[C@](O)(F)N1NN1 | 18 ± 1 | -25 ± 1
Br.CSC(=O)CCc1ccccc1 | CSC(O)(Br)CCc1ccccc1 | 18 ± 1 | 1 ± 1
C1=NCON=C1.C=C(S)C(N)=O | C=C(SC1C=NOCN1)C(N)=O | 22 ± 1 | -17 ± 1
C=CO.CSC(=O)CC(F)F | CSC(O)(CC=O)CC(F)F | 24 ± 1 | -12 ± 1
C=C(C)CC(=O)SC.C=P | C=C(C)/C=C(/OPC)SC | 26 ± 1 | -15 ± 1
C=CN(C)C.CSC(=O)CCO | CS/C(=C/CO)OC(C)N(C)C | 32 ± 1 | 3 ± 1
CSC(=O)CCC#N.Cl | CSC(=O)CCC(=N)Cl | 37 ± 1 | -5 ± 1
C=CO.CSC(=O)CCN | C=COC(O)(CCN)SC | 39 ± 1 | 4 ± 1
Br.CSC(=O)Cc1ccc(Cl)cc1 | CSC(=O)CC1(Br)C=CC(Cl)=CC1 | 43 ± 1 | 13 ± 1
C=C/C=C/OC.CSC(=O)CCC(=O)O | C=CCC(OC)O/C(=C\CC(=O)O)SC | 43 ± 1 | 8 ± 1
C/C=N\C(=O)Br.CC1=CP1F | C=CN(C(=O)Br)C1(C)CP1F | 43 ± 1 | -24 ± 1
C=CC(=C)OC.CSC(=O)CCl | C=C[C@](C)(OC)[C@H](Cl)C(=O)SC | 50 ± 2 | -17 ± 1
C=CC=C.CC#CCC(=O)SC | C=CCCC(C#CC)C(=O)SC | 72 ± 1 | -21 ± 1
C=COC.COCC(=O)SC | COCC(=O)SCC(C)OC | 84 ± 1 | -21 ± 1